Addition, calculated (gas phase, no zero-point energy; relative to separate molecules; closed-shell steps only; ±3 kJ/mol)

(barrier, reaction energy; kJ/mol)
Br.O=C(O)CC1CN1 → OC(O)(Br)CC1CN1: 88, 20
C=C1CNCP1.C=CC(F)N=C → C=CC(F)NCCC1=CNCP1: 124, -125
C=COC.CC#CC1CN1 → COCCC(C)=C=C1CN1: 159, -43
CCO.O=C(O)C1CN1 → CCOC(O)(O)C1CN1: 170, 4
F.N#CC1CN1 → N=C(F)C1CN1: 180, -29
CC(C#N)CN.NC12NN1CO2 → C[C@H](CN)C(=N)N1N2CO[C@]21N: 225, -50
NC(=O)C1CN1.P → N[C@](O)(P)[C@H]1CN1: 234, 19
C=CC=C.FCC1CN1 → C/C=C\C[C@H]1N[C@@H]1CF: 247, -103
CC#CC1CN1.c1ccoc1 → CC#C[C@]1([C@H]2C=CCO2)CN1: 258, -30
C=CO.ClCC1CN1 → OCC[C@H](Cl)[C@@H]1CN1: 356, -94